Calculated reactions, lowest barriers found (electronic energies, gas phase; closed-shell steps only)

reactant: CN/C=C\C#CC#CON
product: C/N=C/C=C=CC#CON
barrier: 44.7 ± 0.7 kcal/mol
reaction energy: +4.4 ± 0.7 kcal/mol

reactant: C[C@@]1(O)N=C[C@@H]2C[C@@H]21
product: CC(=O)[C@H]1C[C@H]1C=N
barrier: 47.4 ± 0.6 kcal/mol
reaction energy: +2.4 ± 0.6 kcal/mol

reactant: C[C@@]1(O)N=C[C@@H]2C[C@@H]21
product: CC(=O)/N=C\C1CC1
barrier: 76.9 ± 0.6 kcal/mol
reaction energy: +1.9 ± 0.6 kcal/mol

reactant: CS/C(=C(\F)N=S)N(C)C
product: C=[S+][C-](/C(F)=N/S)N(C)C
barrier: 48.2 ± 2.1 kcal/mol
reaction energy: +19.0 ± 2.1 kcal/mol

reactant: CS/C(=C(\F)N=S)N(C)C
product: CS/N=C(\F)C(=S)N(C)C
barrier: 50.8 ± 2.1 kcal/mol
reaction energy: -28.3 ± 2.1 kcal/mol

reactant: CS/C(=C(\F)N=S)N(C)C
product: CN(C)C(=S)C(C)(F)N=S
barrier: 53.0 ± 2.1 kcal/mol
reaction energy: -6.4 ± 2.1 kcal/mol

reactant: CS/C(=C(\F)N=S)N(C)C
product: C/N=C(\SC)C(C)(F)N=S
barrier: 61.8 ± 2.1 kcal/mol
reaction energy: -2.3 ± 2.1 kcal/mol

reactant: C=C/C=C(\C)C(O)=S
product: C=C/C=C(\C)C(=O)S
barrier: 28.5 ± 0.6 kcal/mol
reaction energy: -1.1 ± 0.6 kcal/mol

reactant: C=C/C=C(\C)C(O)=S
product: C=C(/C=C\C)C(O)=S
barrier: 40.4 ± 0.6 kcal/mol
reaction energy: +5.2 ± 0.6 kcal/mol

reactant: C=C/C=C(\C)C(O)=S
product: C=CCC1(C)SC1=O
barrier: 60.5 ± 0.6 kcal/mol
reaction energy: +10.2 ± 0.6 kcal/mol